Computed activation energies (electronic energies, gas phase; relative to separate molecules; ±0.03 eV)

reactant: O=COO.c1coc(C2CC2)c1
product: O=C/C=C\C(=O)C1CC1.O=CO
barrier: 0.75 eV

reactant: O=COO.c1coc(C2CC2)c1
product: OO[C@@H](O)[C@@H]1C=COC1=C1CC1
barrier: 2.11 eV

reactant: C=CC=C.N#Cc1ccco1
product: C=C[C@@H]1C[C@@H]2C=C[C@@]1(C#N)O2
barrier: 0.99 eV

reactant: C=CC=C.N#Cc1ccco1
product: C1=CCC(c2ccco2)=NC1
barrier: 1.35 eV

reactant: C=CC=C.N#Cc1ccco1
product: C=C=CCC1C=C(C#N)OC1
barrier: 2.46 eV

reactant: C/N=C(/C)c1cn[nH]c1C
product: C=N/C(C)=C1/C=NNC1C
barrier: 2.24 eV

reactant: C=COC.NC(=O)C=O
product: COC(C)OC(=N)C=O
barrier: 1.42 eV

reactant: C=COC.NC(=O)C=O
product: COC(CC=O)C(N)=O
barrier: 1.93 eV

reactant: C=COC.NC(=O)C=O
product: COC(C)NC(=O)C=O
barrier: 2.26 eV

reactant: C=COC.NC(=O)C=O
product: COCCOC(=N)C=O
barrier: 2.32 eV

reactant: C=COC.NC(=O)C=O
product: COC(C=O)CC(N)=O
barrier: 2.48 eV